Calculated reaction energies (gas phase, no zero-point energy; reactants and products apart; machine-learned potential, ±0.6 kcal/mol)

**CSC(=O)CS.[SiH4]**

| product | reaction energy (kcal/mol) |
|---|---|
| CSC(CS)O[SiH3] | -29.7 |
| CS[SiH3].O=CCS | -8.7 |
| CSC(=O)CS[SiH3].[H][H] | -9.3 |
| CS.O=C([SiH3])CS | 9.6 |

---

**CCO.CSC(=O)CCC#N**

| product | reaction energy (kcal/mol) |
|---|---|
| CCOC(O)(CCC#N)SC | -1.7 |
| CCOC(=N)CCC(=O)SC | -13.4 |
| CS.N#CCCC(=O)CCO | 5.1 |
| CSC(O)(CCO)CCC#N | -1.7 |